Calculated relative energies of isomers, kJ/mol (gas phase, electronic energies; best shapes found; machine-learned potential, ±2 kJ/mol)

O=C1CCC(S)(C(=S)Br)O1 < O=C(O)CCC(=S)C(=S)Br < O=C1CC[C@]2(O1)S[C@@]2(S)Br < O=C(S)CCC(=O)C(=S)Br < CCC(=O)OC(=S)C(=S)Br
0, 13, 23, 38, 62

---

C/P=C/C(C)(N)C(C)=O < C/P=C\N/C(C)=C(/C)O < CP[C@H]1N[C@@]1(C)C(C)=O
0, 26, 37

---

C/C=C1/C/C1=C(/C)N < C/C=C1/C/C1=C(\C)N < CC/C=C1/C/C1=C\N < C=C[C@]12C[C@H]1[C@]2(C)N < C=C[C@H]1C[C@]12N[C@H]2C < C=CC1=C(C(C)N)C1 < C/C=C1/C[C@]12C[C@H]2N < C/C=C1/C[C@]12N[C@H]2C < CC1[NH2+]CC=C2C[C-]21
0, 1, 18, 21, 39, 40, 60, 71, 229

---

C=C(C)/C=C(/C)C=C=O < C=C(C=C=O)C=C(C)C < CC(C)=C1C/C1=C/C=O < CC1(C)CC2=CC(=O)C21
0, 5, 101, 125

---

C=C=CSC(=O)CC < C#CCCC(=S)OC < C=C=CSC(=C)OC < C=C[C]SC(=C)OC
0, 59, 130, 250

---

C=C(C(=O)O)C(F)=S < Cc1c(F)soc1=O < CC1(C(F)=S)OC1=O
0, 15, 103

---

CC1=C(Cl)SCC1C < C[C@]12C[C@H]1CS[C@@H]2Cl < CC(C)=C(C)C(=S)Cl < C=C(C)C(C)C(=S)Cl < C[C@H]1C[C@]1(C)C(=S)Cl < C[C@H]1C[C@@]1(C)C(=S)Cl
0, 29, 62, 65, 84, 86

---

NN/C=C(/N)S < N/C([S-])=C/N[NH3+] < NN/C=C(/[NH3+])[S-]
0, 45, 74

---

CC1=COCC/C1=N/N < CC1=COCCC1N=N < C=C[C@H](N=N)[C@@H](C)C=O < C=C[C@H](N=N)[C@H](C)C=O < C=CC(N=N)/C(C)=C\O
0, 32, 68, 69, 100

---

C=C/C(CC)=N\C < C=N/C(=C\C)CC < C=NC1(CC)CC1 < CCC1=CCN1C
0, 2, 43, 68